Computed reactant, transition state and product (gas phase, no zero-point energy; machine-learned potential, ±0.5 kcal/mol)

CS/N=C(\C)C=O → C=C(C=O)[N-][SH+]C ([1,4] hydrogen shift)

14
reactant, positions in Å
C 0.94 2.49 1.00
S 0.35 1.45 -0.34
N 0.09 0.06 0.55
C -0.34 -0.99 -0.08
C -0.63 -1.08 -1.54
C -0.54 -2.16 0.80
O -0.93 -3.23 0.39
H 0.17 2.59 1.76
H 1.85 2.08 1.42
H 1.14 3.47 0.57
H 0.24 -0.74 -2.11
H -0.87 -2.10 -1.81
H -1.47 -0.43 -1.79
H -0.30 -1.99 1.86

14
transition state, 55 kcal/mol above the reactant
C 1.25 2.13 0.66
S -0.10 1.40 -0.26
N -0.51 0.18 0.76
C -0.75 -0.92 0.04
C -0.74 -1.00 -1.35
C -0.79 -2.15 0.89
O -0.82 -3.28 0.45
H 0.84 2.45 1.62
H 2.03 1.39 0.81
H 1.62 2.99 0.11
H 0.39 0.39 -1.26
H -0.70 -1.99 -1.79
H -1.22 -0.24 -1.95
H -0.77 -1.94 1.97

14
product, 47 kcal/mol relative to the reactant
C 0.97 2.33 0.78
S 0.14 1.23 -0.34
N 0.20 -0.13 0.48
C -0.51 -1.17 -0.11
C -0.91 -1.31 -1.39
C -0.78 -2.26 0.87
O -1.37 -3.28 0.62
H 0.30 2.50 1.61
H 1.88 1.85 1.12
H 1.18 3.26 0.26
H 1.16 1.25 -1.27
H -1.47 -2.20 -1.66
H -0.70 -0.58 -2.15
H -0.39 -2.06 1.88

Bond lengths, start to saddle to product (Å; atoms in order): C5–H11 1.09, 1.80, 3.30; S2–H11 2.82, 1.50, 1.38